Ring opening, calculated barrier and reaction energy (electronic energies, gas phase; ±3 kJ/mol)

(barrier, reaction energy; kJ/mol)
FC1=CC2=C(Br)CC12 | FC1=CCC(Br)=C=C1 | 104 | -98
O=C1NC=C2CC1/C2=C\O | [O-]C1=CCC(=C=CO)C=[NH+]1 | 108 | -44
OC1(CCCl)CN=N1 | C=N/N=C(/O)CCCl | 119 | -80
C[C@@]1([C@@H](Cl)/C(O)=C\N)NCS1 | C/C(=[NH+]\C[S-])C(Cl)/C(O)=C\N | 145 | 63
C=NC1(C)CC=C1CC | C=C/C(CC)=C(/C)N=C | 161 | -37
CCC1(F)NC1(C)C | CC/C(F)=[NH+]\[C-](C)C | 206 | 137